Loss of carbon monoxide: 5 computed examples (gas phase, electronic energies; products apart; closed-shell steps only; machine-learned potential, ±0.5 kcal/mol)

reaction energy, barrier in kcal/mol
- CO/C(C=O)=N\S → CO[C]NS.[C-]#[O+]: 40, 60
- BC(=O)NO → BNO.[C-]#[O+]: -22, 10
- N/N=C(\Cl)C=O → NN[C]Cl.[C-]#[O+]: 39, 66
- CCC=C=C=C(CC)C(C)=O → CCC#C/C(C)=C\CC.[C-]#[O+]: -1, 76
- NCNC(=O)C=O → NCN[C]O.[C-]#[O+]: 40, 62